Lowest calculated barriers found (gas phase, no zero-point energy; products apart; closed-shell steps only; ±3 kJ/mol)

reaction, barrier, reaction energy (kJ/mol)
CP(C)[C@@H]1C(=O)OC[C@@H]1N >> C=PC.NC1C=C(O)OC1  233  227
CP(C)[C@@H]1C(=O)OC[C@@H]1N >> CP(C)/C=C(\O)OCC=N  248  141
CP(C)[C@@H]1C(=O)OC[C@@H]1N >> CP(C)OCC(N)C=C=O  285  95
CP(C)[C@@H]1C(=O)OC[C@@H]1N >> CP(C)C1C=COC1=O.N  292  61
CP(C)[C@@H]1C(=O)OC[C@@H]1N >> CP(C)C1=C(O)OCC1N  318  72
CP(C)[C@@H]1C(=O)OC[C@@H]1N >> CP(C)[C@H](C=O)[C@@H](N)C=O  333  93
C/N=C/C(=O)/C(C)=C\Cl >> C=N[C@@H]1C(=O)[C@@]1(C)CCl  302  103
C/N=C/C(=O)/C(C)=C\Cl >> C=N/C=C(O)\C(C)=C/Cl  351  32
N=CC1=CBCO1 >> N=CC1=[O+]C=[BH-]C1  154  126
N=CC1=CBCO1 >> CB=CC(=O)C=N  270  73
N=CC1=CBCO1 >> B1COC2(C=N2)C1  319  158
N=CC1=CBCO1 >> B1COC2=CNC12  329  234